Computed reactions, easiest found (gas phase, electronic energies; reactants and products apart; closed-shell steps only; from a machine-learned potential)

C1=CCC=C1.C1O[C@H]1[C@@H]1CO1
* C1=C[C@H]([C@]2([C@@H]3CO3)CO2)CC1, barrier 55.5 ± 0.5 kcal/mol   ΔE = -22.6 ± 0.5 kcal/mol
* C1=C[C@H]2C[C@@H]1C[C@@H]([C@H]1CO1)O2, barrier 58.8 ± 2.0 kcal/mol   ΔE = -36.5 ± 0.4 kcal/mol
* C1=CCC([C@]2([C@@H]3CO3)CO2)C1, barrier 88.2 ± 0.6 kcal/mol   ΔE = -22.8 ± 0.5 kcal/mol

---

C1=CCC=C1.Nc1ccc(C2CO2)cc1
* N[C@]12C=CC([C@@H]3CO3)=C[C@H]1[C@@H]1C=C[C@H]2C1, barrier 33.4 ± 1.2 kcal/mol   ΔE = 7.3 ± 1.1 kcal/mol

---

C1=CCC=C1.C1CC(C2CO2)C1
* C1=C[C@H]([C@]2(C3CCC3)CO2)CC1, barrier 55.5 ± 0.5 kcal/mol   ΔE = -22.9 ± 0.5 kcal/mol
* C1=C[C@H]([C@@H]2C[C@H]([C@H]3CO3)C2)CC1, barrier 59.7 ± 0.5 kcal/mol   ΔE = -20.9 ± 0.5 kcal/mol

---

BrC1CO1.C1=CCC=C1
* Br[C@]1([C@H]2C=CCC2)CO1, barrier 47.5 ± 0.6 kcal/mol   ΔE = -24.9 ± 0.6 kcal/mol
* Br[C@]1([C@@H]2C=CCC2)CO1, barrier 48.6 ± 0.6 kcal/mol   ΔE = -24.4 ± 0.6 kcal/mol
* Br[C@H]1O[C@@H]1[C@@H]1C=CCC1, barrier 50.7 ± 0.6 kcal/mol   ΔE = -23.5 ± 0.6 kcal/mol
* Br[C@H]1O[C@@H]1[C@H]1C=CCC1, barrier 52.0 ± 0.6 kcal/mol   ΔE = -23.5 ± 0.6 kcal/mol
* Br[C@H]1O[C@H]1[C@H]1C=CCC1, barrier 52.3 ± 0.6 kcal/mol   ΔE = -23.2 ± 0.6 kcal/mol
* Br[C@H]1CO[C@@H]2C=C[C@H]1C2, barrier 60.4 ± 2.1 kcal/mol   ΔE = -40.4 ± 0.6 kcal/mol
* Br[C@H]1OC[C@H]2C=C[C@@H]1C2, barrier 62.2 ± 0.6 kcal/mol   ΔE = -39.9 ± 0.6 kcal/mol

---

C=CCC1CO1.C=[N+]=[N-]
* C1C[C@H](C[C@@H]2CO2)N=N1, barrier 14.4 ± 0.6 kcal/mol   ΔE = -39.5 ± 0.6 kcal/mol
* C1N=NCC1CC1CO1, barrier 14.8 ± 0.6 kcal/mol   ΔE = -37.2 ± 0.6 kcal/mol
* C1CC1CC1CO1.N#N, barrier 24.3 ± 0.6 kcal/mol   ΔE = -65.5 ± 0.6 kcal/mol
* C=CC[C@H]1O[C@@H]1NN=C, barrier 58.9 ± 0.6 kcal/mol   ΔE = -19.7 ± 0.6 kcal/mol

---

C=[N+]=[N-].CC1CO1
* N#N.[CH2-][O+]1CC1C, barrier 27.6 ± 0.5 kcal/mol   ΔE = 18.8 ± 0.5 kcal/mol
* C=NN=C.CC=O, barrier 42.5 ± 0.6 kcal/mol   ΔE = -18.8 ± 0.5 kcal/mol
* C=N/N=C\C.C=O, barrier 45.5 ± 0.5 kcal/mol   ΔE = -14.3 ± 0.5 kcal/mol
* CC([O-])CC[N+]#N, barrier 51.8 ± 0.5 kcal/mol   ΔE = -17.6 ± 0.5 kcal/mol
* C=NN1OCC1C, barrier 55.7 ± 0.5 kcal/mol   ΔE = 5.1 ± 0.5 kcal/mol
* C=NNCC1CO1, barrier 58.5 ± 0.5 kcal/mol   ΔE = -12.4 ± 0.5 kcal/mol
* C=[N+]([NH-])C(C)C=O, barrier 67.2 ± 2.1 kcal/mol   ΔE = -18.0 ± 0.5 kcal/mol

---

CNC.OCCC1CO1
* CN(C)C(CO)CCO, barrier 46.7 ± 0.7 kcal/mol   ΔE = -29.5 ± 0.6 kcal/mol
* CN(C)CC(O)CCO, barrier 46.8 ± 0.6 kcal/mol   ΔE = -32.6 ± 0.6 kcal/mol

---

CCC1CO1.CNC
* CCC(O)CN(C)C, barrier 44.6 ± 0.6 kcal/mol   ΔE = -31.7 ± 0.6 kcal/mol